Calculated barriers for different R in [R]C(Br)C[O-] (loss of bromide) (electronic energies, gas phase; products in contact; lowest routes found; from a machine-learned potential)

R = bromo: [O-]CC(Br)Br → BrC1CO1.[Br-]

| R | barrier (kJ/mol) | reaction energy (kJ/mol) |
|---|---|---|
| acetyl | 1 ± 2 | -85 ± 3 |
| isopropenyl | 2 ± 2 | -97 ± 3 |
| 4-(trifluoromethyl)phenyl | 4 ± 4 | -95 ± 4 |
| ethynyl | 4 ± 2 | -91 ± 2 |
| 4-aminophenyl | 5 ± 3 | -101 ± 3 |
| H | 5 ± 1 | -81 ± 1 |
| 4-fluorophenyl | 5 ± 3 | -98 ± 3 |
| 4-methoxyphenyl | 6 ± 4 | -101 ± 4 |
| cyano | 6 ± 2 | -81 ± 2 |
| isopropyl | 7 ± 2 | -97 ± 2 |
| nitro | 7 ± 2 | -89 ± 3 |
| phenoxy | 7 ± 3 | -93 ± 3 |
| ethyl | 9 ± 2 | -93 ± 2 |
| acetoxy | 9 ± 2 | -96 ± 3 |
| methyl | 10 ± 2 | -93 ± 2 |
| fluoro | 11 ± 2 | -111 ± 2 |
| cyclobutyl | 11 ± 2 | -97 ± 3 |
| trifluoromethoxy | 12 ± 3 | -101 ± 3 |
| cyclopropyl | 13 ± 2 | -98 ± 2 |
| benzyl | 13 ± 3 | -95 ± 4 |
| trifluoromethyl | 14 ± 2 | -101 ± 2 |
| chloromethyl | 14 ± 2 | -95 ± 2 |
| aminomethyl | 15 ± 2 | -93 ± 2 |
| oxiranyl | 15 ± 2 | -90 ± 2 |
| tert-butyl | 16 ± 2 | -108 ± 3 |
| methoxymethyl | 17 ± 2 | -96 ± 2 |
| allyl | 17 ± 2 | -89 ± 2 |
| chloro | 17 ± 2 | -100 ± 2 |
| methylthio | 17 ± 2 | -92 ± 2 |
| bromo | 22 ± 2 | -96 ± 2 |
| fluoromethyl | 22 ± 2 | -88 ± 2 |
| methylsulfinyl | 35 ± 2 | -57 ± 2 |
| 2-hydroxyethyl | 38 ± 2 | -73 ± 2 |